Calculated relative energies of isomers, kJ/mol (gas phase, electronic energies; best shapes found; machine-learned potential, ±2 kJ/mol)

isomer,energy
C=NCC(=O)S,0
SC1C=NCO1,9
C1N[C@@H]2S[C@@H]2O1,33
C=NC(S)C=O,47
OC/N=C\C=S,73
[C-]#[N+]COCS,100

isomer,energy
CC1=C(C)[C@H]2O[C@@H]1SCS2,0
CC1=CSCSC1(C)C=O,8
C=C1[C@@H]2OC[C@@]1(C)SCS2,33
C=C1[C@@H]2SCS[C@@]1(C)[C@@H]2O,86
C=C=CSCS/C(C)=C/O,185

isomer,energy
O=C1CCCCC1Cl,0
O=C1CCCC1CCl,9
OC1=CCCCC1Cl,35
O=CCCC/C=C\Cl,106
O=CCCC/C=C/Cl,110
C=CCC/C(O)=C/Cl,126
C=CCC(Cl)C(=C)O,131
C=CCC/C(O)=C\Cl,141

isomer,energy
C/C(F)=[NH+]\N=C(/[O-])F,0
C/C(F)=[NH+]/N=C(\[O-])F,5
C/C(F)=[NH+]\N=C(\[O-])F,24
CC1(F)NN1C(=O)F,29
C=C(F)N/N=C(\O)F,55
C/C(=N\C(=O)F)NF,77

isomer,energy
COCC(=O)OCC(C)=O,0
COCC1(O)CC(=O)CO1,18
C=C(O)COC(=O)COC,47
C=C1COC(O)(COC)O1,66
COCC1(O)CC(O)=CO1,81

isomer,energy
CC(C)(C)CC(N)=O,0
CC(C)(C)C(N)C=O,98
CC(C)(C)C(O)C=N,105
CC(C)(C)[C@@H]1O[C@H]1N,155
CC(C)(C)[C-]1OC1[NH3+],466

isomer,energy
C=C[C@H]1N=C[C@@H](C)C1=O,0
C=CC1=C([O-])C(C)C=[NH+]1,58
C=CC1(N)C=C(C)C1=O,72
C=CC(=C=O)N/C=C/C,112
C=C[C@@]12N[C@@H]1[C@@H](C)C2=O,125
C=CC1(C(=O)CC)C=N1,136
C=CC1(/C(O)=C\C)C=N1,193

isomer,energy
CC(N)CC(=O)CCS,0
C[C@@H]1C[C@@](C)(CS)ON1,151
C/C(=C/C(C)NO)CS,202
C=C(CS)CC(C)NO,210

isomer,energy
C/C=C(/CC)CC(=O)O,0
C/C=C1/C[C@@H](O)O[C@H]1C,67
C/C=C1/CC(O)(O)C1C,116
C=CC1(CC)CC1(O)O,155

isomer,energy
CC(C)C1(CNC=O)CS1,0
CC(C)/C(=C/S)CNC=O,22
CC(C)C1(C=S)CNCO1,91
C=NCC(O)(C=S)C(C)C,121